Lowest calculated barriers found (gas phase, no zero-point energy; products apart; closed-shell steps only; from a machine-learned potential)

reactant: C=C(C[SiH](F)CN)SN
product: C[C@]1(SN)C[Si@H](F)CN1
barrier: 234 ± 3 kJ/mol
reaction energy: -53 ± 3 kJ/mol

reactant: C=C(C[SiH](F)CN)SN
product: NS[C@H]1CNC[Si@H](F)C1
barrier: 243 ± 3 kJ/mol
reaction energy: -41 ± 3 kJ/mol

reactant: C=C(C[SiH](F)CN)SN
product: C=C(C[Si-](F)C[NH3+])SN
barrier: 244 ± 3 kJ/mol
reaction energy: +184 ± 3 kJ/mol

reactant: C=C(C[SiH](F)CN)SN
product: C=C(S)C[Si](N)(F)CN
barrier: 270 ± 9 kJ/mol
reaction energy: -157 ± 3 kJ/mol

reactant: C=C(C[SiH](F)CN)SN
product: CC(C[SiH](F)CN)=S=N
barrier: 330 ± 3 kJ/mol
reaction energy: +58 ± 3 kJ/mol

* * *

reactant: OC1(S)CC=CCO1
product: OC/C=C\CC(O)=S
barrier: 157 ± 2 kJ/mol
reaction energy: +11 ± 2 kJ/mol

reactant: OC1(S)CC=CCO1
product: O.S=C1CC=CCO1
barrier: 168 ± 2 kJ/mol
reaction energy: +36 ± 2 kJ/mol

reactant: OC1(S)CC=CCO1
product: O=C(S)C/C=C\CO
barrier: 188 ± 2 kJ/mol
reaction energy: -1 ± 2 kJ/mol

reactant: OC1(S)CC=CCO1
product: O[C@]12CC[C@H](CO1)S2
barrier: 241 ± 9 kJ/mol
reaction energy: -47 ± 2 kJ/mol

reactant: OC1(S)CC=CCO1
product: C=CCCOC(=O)S
barrier: 248 ± 2 kJ/mol
reaction energy: -27 ± 2 kJ/mol